Easiest reactions found, calculated (gas phase, electronic energies; products apart; closed-shell steps only; from a machine-learned potential)

From SSCC1CO1
→ COC1CS1=S: ΔE +9.4 ± 0.5 kcal/mol, barrier 57.7 ± 0.4 kcal/mol
→ OC/C=C\SS: ΔE -9.8 ± 0.4 kcal/mol, barrier 60.5 ± 0.4 kcal/mol
→ CC(=O)CSS: ΔE -27.6 ± 0.4 kcal/mol, barrier 61.9 ± 2.0 kcal/mol
→ O=CCCSS: ΔE -22.1 ± 0.4 kcal/mol, barrier 62.7 ± 2.1 kcal/mol
→ SSC1COC1: ΔE +0.4 ± 0.4 kcal/mol, barrier 65.1 ± 0.4 kcal/mol
→ S.S=CC1CO1: ΔE +24.1 ± 0.4 kcal/mol, barrier 71.0 ± 0.4 kcal/mol